Computed activation energies (gas phase, electronic energies; closed-shell steps only; from a machine-learned potential)

CSC1=C(NO)C(C)CC1

| product | barrier (kcal/mol) |
|---|---|
| C.CC1CCC(=S)/C1=N/O | 55 ± 1 |
| C.CC1CCC(=S)/C1=N\O | 73 ± 1 |
| CSC(=C=N)CCC(C)O | 94 ± 2 |

[SiH3]C/N=C\Br

| product | barrier (kcal/mol) |
|---|---|
| Br.[C-]#[N+]C[SiH3] | 32 ± 1 |
| [CH]N=C.[SiH3]Br | 51 ± 1 |

CC(=C=O)N=C=CO

| product | barrier (kcal/mol) |
|---|---|
| C=C=C=O.N#CCO | 44 ± 1 |
| C#C/N=C(/C)C(=O)O | 48 ± 1 |
| CC=C=O.N#CC=O | 51 ± 1 |
| C/C(C=O)=N/C#CO | 52 ± 1 |
| CC1=C([O-])OC=C=[NH+]1 | 80 ± 2 |

CN(F)C1(NN)C=CCC1

| product | barrier (kcal/mol) |
|---|---|
| C=NF.NNC1=CCCC1 | 44 ± 1 |
| C=NC1(NN)C=CCC1.F | 50 ± 1 |
| CN(F)C1=CC=CC1.NN | 51 ± 1 |
| CN1CCC=C/C1=N\N.F | 62 ± 2 |
| CN(F)[C@]12CCC[C@H]1N2N | 69 ± 1 |

CB1C=NCNO1

| product | barrier (kcal/mol) |
|---|---|
| C[B-]12C=NC[NH+]1O2 | 18 ± 1 |
| CB1C=NC(N)O1 | 64 ± 1 |
| C=NCN1OB1C | 69 ± 1 |
| CB(O)/C=N\C=N | 71 ± 1 |

CC1(C)N[SiH2]C1(C)Cl

| product | barrier (kcal/mol) |
|---|---|
| CC(C)=C(C)Cl.N=[SiH2] | 53 ± 1 |
| C=C1[SiH2]NC1(C)C.Cl | 54 ± 1 |